Lowest calculated barriers found (gas phase, no zero-point energy; products apart; closed-shell steps only; machine-learned potential)

reactant: C=C[C@@](C)(N)C[C@@H](C)N
product: C/C=C(/C)N.C=C(C)N
barrier: 57.3 ± 0.6 kcal/mol
reaction energy: +12.5 ± 0.6 kcal/mol

reactant: C=C[C@@](C)(N)C[C@@H](C)N
product: C[C@@H]1C[C@](C)(N)[C@@H](C)N1
barrier: 57.7 ± 0.6 kcal/mol
reaction energy: -13.0 ± 0.6 kcal/mol

reactant: C=C[C@@](C)(N)C[C@@H](C)N
product: C[C@@H]1C[C@](C)(N)[C@H](C)N1
barrier: 63.2 ± 0.7 kcal/mol
reaction energy: -14.1 ± 0.6 kcal/mol

reactant: C=C[C@@](C)(N)C[C@@H](C)N
product: C=[C-][C@@](C)([NH3+])C[C@@H](C)N
barrier: 73.5 ± 0.6 kcal/mol
reaction energy: +63.0 ± 0.6 kcal/mol

reactant: C=C[C@@](C)(N)C[C@@H](C)N
product: C.C=CC(C)(N)CC=N
barrier: 89.5 ± 2.1 kcal/mol
reaction energy: +17.1 ± 0.6 kcal/mol

reactant: C=C1B[C@@H](C)[C@H](C)C1
product: B[C@@H](C)[C@H](C)C=C=C
barrier: 54.9 ± 0.6 kcal/mol
reaction energy: +35.5 ± 0.6 kcal/mol

reactant: C=C1B[C@@H](C)[C@H](C)C1
product: C[C@@H]1B[C@]2(C)C[C@H]1C2
barrier: 70.4 ± 2.1 kcal/mol
reaction energy: +12.8 ± 0.6 kcal/mol

reactant: C=C1B[C@@H](C)[C@H](C)C1
product: C[C@@H]1C[C@H]2CB2[C@H]1C
barrier: 83.1 ± 0.6 kcal/mol
reaction energy: +22.6 ± 0.6 kcal/mol

reactant: C=C1B[C@@H](C)[C@H](C)C1
product: C[C@@H]1C[C@@H]2CB2[C@H]1C
barrier: 84.0 ± 0.6 kcal/mol
reaction energy: +24.2 ± 0.6 kcal/mol